Calculated start, saddle point and product (electronic energies, gas phase; machine-learned potential, ±0.6 kcal/mol)

C#C/C=N\C(=C)SC → CSC1=NC=C=CC1 (ring closure (ring of 6))

Reactant (Å):
C 3.034 -0.380 -0.507
C 2.056 0.322 -0.415
C 0.966 1.241 -0.250
N -0.282 0.974 -0.309
C -0.700 -0.330 -0.626
C -0.426 -0.923 -1.793
S -1.747 -1.106 0.563
C -1.800 0.114 1.887
H 3.874 -1.021 -0.601
H 1.241 2.269 -0.039
H -0.845 -1.888 -2.035
H 0.193 -0.427 -2.525
H -0.821 0.257 2.335
H -2.476 -0.305 2.628
H -2.192 1.059 1.528

Transition state (Å), 27.3 kcal/mol above it:
C 2.006 -0.576 -0.843
C 2.103 0.582 -0.308
C 0.963 1.466 -0.165
N -0.263 1.060 -0.355
C -0.520 -0.256 -0.578
C 0.243 -0.986 -1.483
S -1.621 -1.075 0.490
C -1.747 0.090 1.856
H 2.646 -1.327 -1.270
H 1.086 2.511 0.088
H 0.042 -2.048 -1.566
H 0.500 -0.503 -2.420
H -0.785 0.217 2.345
H -2.458 -0.349 2.550
H -2.116 1.048 1.499

Product (Å), at -1.0 kcal/mol:
C 1.885 -0.358 -1.463
C 2.260 0.666 -0.693
C 1.605 1.153 0.362
N 0.189 0.907 0.414
C -0.117 -0.241 -0.071
C 0.872 -1.214 -0.765
S -1.728 -0.877 0.048
C -2.520 0.392 1.044
H 2.040 -0.421 -2.532
H 2.023 1.658 1.218
H 1.282 -1.847 0.027
H 0.336 -1.863 -1.456
H -2.021 0.476 2.004
H -3.551 0.076 1.176
H -2.477 1.346 0.527

Bond lengths, start to saddle to product (Å; atoms in order): C1–C6 3.73, 1.92, 1.50